Computed reactions, easiest found (electronic energies, gas phase; products in contact; ±0.8 kcal/mol)

# CCC1(N)C(Br)C12[BH2-][NH+]2CN

| product | reaction energy (kcal/mol) | barrier (kcal/mol) | kind |
|---|---|---|---|
| CCC(=[NH2+])/C=C1\[BH2-][NH+]1CN.[Br-] | -5.3 | 23.9 | loss of bromide |
| CC[C@]1(N)[C@@H](Br)[C@@]12[BH2-]N2C[NH3+] | 33.6 | 47.1 | [1,3] hydrogen shift |
| CC[C@H](N)[C@@H](Br)C1=[N+](CN)[BH2-]1 | -1.4 | 72.9 |  |
| CCC(=N)C1(CBr)[BH2-][NH+]1CN | -17.5 | 80.8 |  |